Computed reactions and barriers (gas phase, no zero-point energy; ±0.6 kcal/mol)

C(C1=C([SH:2])CCCS1)=[O:1] → C(=C1\SCCCC1=[S:2])/[OH:1] ([1,5] hydrogen shift): broken S2-H3; formed O1-H3; barrier 5 kcal/mol; ΔE = -1 kcal/mol

O=C[C:1]1=C([SH:2])CCCS1 → O=C[CH:1]1SCCCC1=[S:2] ([1,3] hydrogen shift): broken S2-H3; formed C1-H3; barrier 55 kcal/mol; ΔE = 2 kcal/mol

SC1=C(C=[O:1])SCC[CH2:2]1 → SC1=[CH:2]CCS/C1=C/[OH:1] ([1,5] hydrogen shift): broken C2-H3; formed O1-H3; barrier 63 kcal/mol; ΔE = 8 kcal/mol

O=CC1=C([SH:1])[CH2:2]CCS1 → [O-]/C=C1\SCC[CH:2]=C1[SH2+:1] ([1,3] hydrogen shift): broken C2-H3; formed S1-H3; barrier 79 kcal/mol; ΔE = 66 kcal/mol